Loss of ethane, calculated reaction energy and barrier (gas phase, electronic energies; products apart; closed-shell steps only; from a machine-learned potential, ±3 kJ/mol)

(reaction energy, barrier; kJ/mol)
- CC[C@]1(N)OC(=S)C[C@@H]1C → CC.CC1CC(=S)OC1=N: 78, 470
- CCC(=N)/C=C(\N)C(C)SC → CC.CSC(C)C(=N)C=C=N: 139, 337
- C=C/N=C(/OC)C(C)(O)CC → C=C=N/C(OC)=C(\C)O.CC: 137, 326
- C=CC(O)(S)CC → C=CC(O)=S.CC: 25, 335
- CCC(O)CC#N → CC.N#CCC=O: 77, 394
- C=C(S)NC(=O)CC → C=C(S)N=C=O.CC: 74, 356
- CCC=C=C(O)C(C)N → C#CC(=O)C(C)N.CC: 66, 349